Calculated barriers (gas phase, electronic energies; relative to the pair in contact; closed-shell steps only)

# C#CCC1=CC(=O)C=CC1=O.[Cl-]

| product | barrier (kcal/mol) | kind |
|---|---|---|
| C#C/C=C1/C=C([O-])C=CC1=O.Cl | 18.1 ± 0.9 | hydrogen transfer between molecules |
| O=C1C=CC(=O)C(C/[C-]=C/Cl)=C1 | 36.1 ± 2.2 | addition |
| C#CCC(=C/Cl)/C([O-])=C\C=C=O | 71.8 ± 0.9 |  |
| C#CC/C(C=C=O)=C([O-])/C=C\Cl | 72.3 ± 0.9 |  |
| C#CC/C(Cl)=C/C([O-])=C\C=C=O | 72.3 ± 0.9 |  |
| C=C=CCl.O=C1C=C=C([O-])C=C1 | 73.2 ± 2.2 |  |

# CC(=O)NC1=CC(=O)C=CC1=O.[Cl-]

| product | barrier (kcal/mol) | kind |
|---|---|---|
| CC(=O)Cl.N=C1C=C([O-])C=CC1=O | 40.7 ± 0.9 | substitution at carbon |
| O=C1C=CC(=O)C(NC(=O)Cl)=C1.[CH3-] | 86.5 ± 2.2 | substitution at carbon |

# N#CCC1=CC(=O)C=CC1=O.[Cl-]

| product | barrier (kcal/mol) | kind |
|---|---|---|
| N#CC/C(C=C=O)=C([O-])/C=C\Cl | 67.5 ± 0.9 |  |
| N#CC/C(Cl)=C/C([O-])=C\C=C=O | 70.5 ± 0.9 |  |
| N#CCCl.O=C1C=C=C([O-])C=C1 | 96.8 ± 0.9 | substitution at carbon |

# O=C1C=CC(=O)C(C2CC2)=C1.[Cl-]

| product | barrier (kcal/mol) | kind |
|---|---|---|
| [CH2-]CC(Cl)C1=CC(=O)C=CC1=O | 37.4 ± 2.2 |  |
| O=C1C=CC([O-])=C/C1=C\CCCl | 42.4 ± 2.2 |  |
| O=C1C=CC([O-])=C/C1=C/CCCl | 44.4 ± 2.2 |  |
| [CH2-]C(CCl)C1=CC(=O)C=CC1=O | 47.5 ± 2.2 |  |
| ClC1CC1.O=C1C=C=C([O-])C=C1 | 108.5 ± 0.9 | substitution at carbon |
| C1=CC1.O=C1C=CC(=O)C=C1.[Cl-] | 111.0 ± 0.9 |  |